Reactions found by calculation (gas phase, electronic energies; products apart; closed-shell steps only; from a machine-learned potential, ±0.6 kcal/mol)

NCC(O)C[S:1][CH2:2][OH:3] → NCC(O)C[SH:1].[CH2:2]=[O:3] (loss of formaldehyde): broken S1–C2, O3–H4; formed S1–H4; ΔE 20.2 kcal/mol, Ea = 57.0 kcal/mol

N[CH2:1][CH:2](CSCO)[OH:3] → N/[CH:1]=[CH:2]/CSCO.[OH2:3] (loss of water): broken C1–H4, C2–O3; formed O3–H4; ΔE 12.3 kcal/mol, Ea = 72.9 kcal/mol

N[CH2:1][CH:2](CSCO)[OH:3] → N[CH3:1].OCSC[CH:2]=[O:3] (loss of methylamine): broken C1–C2, O3–H4; formed C1–H4; ΔE 19.5 kcal/mol, Ea = 87.9 kcal/mol

NC[CH:1]([OH:2])[CH2:3]SCO → NC[CH:1]=[O:2].OCS[CH3:3] (fragmentation): broken C1–C3, O2–H4; formed C3–H4; ΔE 18.3 kcal/mol, Ea = 95.9 kcal/mol